Retro-[2+2] cycloaddition, calculated reaction energy and barrier (electronic energies, gas phase; products apart; closed-shell steps only; from a machine-learned potential)

(reaction energy, barrier; kJ/mol)
- C/C(F)=C(\O)N1CC(=O)O1 → C=N/C(O)=C(/C)F.O=C=O: -212 ± 3, 66 ± 9
- CSSC1=NOC1 → C=O.CSSC#N: -127 ± 2, 150 ± 9
- C=CC#CC1NCO1 → C=CC#CC=N.C=O: -2 ± 2, 152 ± 2
- C=N[C@H]1O[C@@H](N)N1N → C=N/C=N/N.NC=O: -43 ± 2, 174 ± 2
- C[C@H]1S[C@@H]2NCN12 → C=N.CC1N=CS1: 9 ± 2, 210 ± 2
- [SiH3][C@]1(Cl)C[C@H](S)S1 → C=C([SiH3])Cl.S=CS: 83 ± 2, 216 ± 9
- N=C1CCN1S → C=C.N=C=NS: 99 ± 2, 244 ± 2
- C=C(C)[C@]1(PC)CO[C@H]1C → C=C(C)C(=C)PC.CC=O: 11 ± 3, 251 ± 3
- ClC1(Br)CNO1 → C=N.O=C(Cl)Br: -149 ± 2, 267 ± 9
- O=C1CNO1 → C=C=O.N=O: 171 ± 1, 268 ± 8
- COC[C@]1(O)OC[C@]1(C)Cl → C=C(C)Cl.COCC(=O)O: -24 ± 3, 269 ± 3
- CC(=C=O)CC1=CCO1 → C#CCC(C)=C=O.C=O: 94 ± 2, 319 ± 2